Calculated reactions (electronic energies, gas phase; relative to separate molecules; closed-shell steps only; machine-learned potential)

reaction, barrier (kcal/mol)
C[C@H]1[C@H](N)N1N.NC1=CCN1 -> C[C@H]1[C@H](N)N1N.NC1=NCC1 | 33.3 ± 0.8
C[C@H]1[C@H](N)N1N.NC1=CCN1 -> C[C@H]1[C@H](N)N1N[C@@]1(N)CCN1 | 42.9 ± 0.8
C[C@H]1[C@H](N)N1N.NC1=CCN1 -> C[C@H]1[C@H](N)N1N[C@H]1CN[C@@H]1N | 87.5 ± 0.8
C[Si@H](O)[C@@]1(C)CC(=O)O1 -> C=C=O.CC(=O)[SiH](C)O | 54.4 ± 0.6
C[Si@H](O)[C@@]1(C)CC(=O)O1 -> C[Si@@H]1OC(=O)C[C@@]1(C)O | 57.7 ± 0.6
CCCCC(P)CC -> CC.CCCCC=P | 87.8 ± 0.6
CCCCC(P)CC -> C=C.CCC(P)CC | 94.8 ± 2.1
CC1=NCN=C1.O=C1[C@H]2S[C@@]12F -> CC1=NC=N[C@@H]1[C@@]1(O)[C@H]2S[C@]21F | 28.9 ± 0.8